Calculated reactions (gas phase, electronic energies; products apart)

COC[O:1][CH:2](N(C)O)[OH:3] → CN(O)[CH:2]=[O:3].COC[OH:1] (fragmentation): broken O1-C2, O3-H4; formed O1-H4; activation energy 153 ± 3 kJ/mol   ΔE = +5 ± 3 kJ/mol

COC[O:1][CH:2](O)N(C)[OH:3] → C/[N+](=[CH:2]/O)[O-:3].COC[OH:1] (fragmentation): broken O1-C2, O3-H4; formed O1-H4; activation energy 154 ± 3 kJ/mol   ΔE = +47 ± 3 kJ/mol

CN(O)[CH:4]([O:3][CH2:2][O:1]C)[OH:5] → CN(O)[CH:4]=[O:5].C[OH:1].[CH2:2]=[O:3] (fragmentation): broken O1-C2, O3-C4, O5-H6; formed O1-H6; activation energy 157 ± 3 kJ/mol   ΔE = +80 ± 3 kJ/mol

COCOC(O)[N:1]([CH3:2])[OH:3] → COCOC(O)[N:1]=[CH2:2].[OH2:3] (loss of water): broken N1-O3, C2-H4; formed O3-H4; activation energy 288 ± 3 kJ/mol   ΔE = -71 ± 3 kJ/mol

COCO[CH:1](O)[N:2](C)[OH:3] → COCO/[C:1](O)=[N:2]/C.[OH2:3] (loss of water): broken C1-H4, N2-O3; formed O3-H4; activation energy 297 ± 3 kJ/mol   ΔE = -136 ± 3 kJ/mol

CN(O)C(OC[O:2][CH3:1])[OH:3] → CN(O)C(OC[OH:2])[O:3][CH3:1] (rearrangement): broken C1-O2, O3-H4; formed C1-O3, O2-H4; activation energy 359 ± 3 kJ/mol   ΔE = +13 ± 3 kJ/mol

O=[C:3]=N[CH:2]1SCC(=[CH2:1])[NH:4]1 → O=[C:3]1N=[CH:2]SCC(=[NH:4])[CH2:1]1 ([3,3] sigmatropic shift): broken C2-N4; formed C1-C3; activation energy 164 ± 3 kJ/mol   ΔE = +10 ± 3 kJ/mol

C=C1C[S:1][CH:2](N=C=O)[NH:3]1 → C=C(C[SH:1])/[N:3]=[CH:2]\N=C=O (rearrangement): broken S1-C2, N3-H4; formed S1-H4; activation energy 225 ± 3 kJ/mol   ΔE = +52 ± 3 kJ/mol

C=[C:1]1N[CH:4](N=[C:5]=O)[S:3][CH2:2]1 → C=[C:1]1N[CH:4]=N[C:5]1=O.[CH2:2]=[S:3] (fragmentation): broken C1-C2, S3-C4; formed C1-C5; activation energy 284 ± 9 kJ/mol   ΔE = +116 ± 3 kJ/mol

O=[C:3]=[N:2]C1SCC(=[CH2:1])[NH:4]1 → O=[C:3]1[CH2:1]C2=[N:4]C(SC2)[NH:2]1 (rearrangement): broken N4-H5; formed C1-C3, N2-H5; activation energy 320 ± 3 kJ/mol   ΔE = +125 ± 3 kJ/mol

N(C1NC(=[CH2:1])[CH2:2]S1)=[C:3]=[O:4] → N1=[C:3]([OH:4])[CH2:1]C2=[CH:2]SC1N2 (rearrangement): broken C2-H5; formed C1-C3, O4-H5; activation energy 403 ± 3 kJ/mol   ΔE = +115 ± 3 kJ/mol